[4+2] cycloaddition: 15 computed examples (gas phase, electronic energies; relative to separate molecules; closed-shell steps only)

barrier, reaction energy in kcal/mol
C#C/C=C\C#N.C=P | N#CC1C=C=CPC1 | 11.1 ± 0.6 | -26.3 ± 0.6
C=C/C=C/OC.N#C/C=C\Cl | CO[C@H]1C=CC[C@H](Cl)[C@@H]1C#N | 20.0 ± 0.8 | -42.0 ± 0.8
CP(C)/C=C\C#N.c1ccoc1 | CP(C)[C@H]1[C@@H](C#N)[C@H]2C=C[C@@H]1O2 | 22.8 ± 0.8 | -11.0 ± 0.8
C=P.N#C/C=C/CC#N | N#CCC1C=C=NPC1 | 23.4 ± 0.6 | -4.3 ± 0.7
CO/C=C\C#N.c1ccoc1 | CO[C@H]1[C@@H](C#N)[C@H]2C=C[C@@H]1O2 | 24.9 ± 0.8 | -8.1 ± 0.8
C=CO.N#C/C=C\C(F)F | O[C@H]1C[C@@H](C(F)F)C=C=N1 | 29.5 ± 0.7 | 9.7 ± 0.7
C=P.N#C/C=C\N | NC1C=C=NCP1 | 30.7 ± 0.5 | 17.9 ± 0.5
C#C/C=C/C#N.C=CC(=C)C | C#C/C=C/C1=NCC(C)=CC1 | 31.2 ± 0.8 | -24.7 ± 0.8
C1=CCC=C1.CS(=O)(=O)/C=C/C#N | CS(=O)(=O)[C@H]1C=C=N[C@@H]2CC=C[C@@H]21 | 35.2 ± 0.9 | 11.2 ± 0.9
C#C/C=C/C#N.C=C/C=C/OC | C#C[C@H]1C=C=N[C@@H](/C=C/OC)C1 | 40.2 ± 0.8 | 21.1 ± 0.8
N#C/C=C\c1ccco1.O=CO | N#C[C@H]1C=C2OC=C[C@@H]2O[C@@H]1O | 42.9 ± 0.8 | 16.1 ± 0.8
C=COC.N#C/C=C\C#N | CO[C@H]1CN=C=C[C@@H]1C#N | 44.1 ± 0.7 | 18.4 ± 0.7
C=CO.N#C/C=C\C(N)=O | NC(=O)[C@H]1C=C=NC[C@H]1O | 45.4 ± 0.7 | 15.7 ± 0.7
N#C/C=C/B(O)O.Nc1ccccc1 | NC1=C[C@H]2N=C=C[C@@H](B(O)O)[C@H]2C=C1 | 60.5 ± 1.0 | 52.0 ± 1.0
N#C/C=C\C(N)=O.c1ccoc1 | N#C[C@H]1C=C(N)O[C@H]2OC=C[C@H]21 | 62.7 ± 0.8 | -0.4 ± 0.8